[1,5] shift of a group, calculated reaction energy and barrier (electronic energies, gas phase; closed-shell steps only; from a machine-learned potential, ±0.7 kcal/mol)

reaction energy, barrier in kcal/mol
- C=C1C2=C(Br)[C@H](Cl)[C@H](Cl)N12 → ClCC1=C2C(Br)=CC(Cl)N12: +10.9, 48.7
- COCSC(=C=C=O)N=C=O → COCOC#CC(=S)N=C=O: +19.8, 50.1
- CCCC1=C(N=O)CN1F → C=C1/C(=N\OCC)CN1F: -6.2, 65.7
- CC1=NC=C(CF)C1 → C=C1C=NC(C)(F)C1: -3.4, 67.3
- C=C(SCS)/C(C)=N\CC → C=N/C(C)=C(\CC)SCS: +3.1, 67.9
- CC1=NC(N)C(N(C)C)=C1 → Cc1cc(N(C)C)cn1N: +20.2, 79.1